Loss of hydrogen cyanide, calculated reaction energy and barrier (electronic energies, gas phase; products apart; closed-shell steps only; machine-learned potential)

reaction energy, barrier in kcal/mol
- C/C=C(\C=N)CC(=N)C(C)=O → C#N.C/C=C/CC(=N)C(C)=O: 12.5 ± 0.8, 106.2 ± 2.1
- C=NOC(=S)CN=C=S → C#N.O=C(S)CN=C=S: -34.5 ± 0.6, 25.0 ± 0.6
- C=NO[Si@H](C)[C@@H](C)Br → C#N.C[C@@H](Br)[Si@@H](C)O: -30.6 ± 0.6, 58.7 ± 0.6
- CC(=O)C(C)(C#N)CCl → C#N.CC(=O)/C(C)=C/Cl: 24.1 ± 0.6, 92.7 ± 2.1
- C=NC(O)(C(=C)C)C(=C)C → C#N.C=C(C)C(O)=C(C)C: 1.2 ± 0.7, 43.8 ± 0.7
- C=NO/C(C(N)=O)=C(\F)OC → C#N.COC(F)C(=O)C(N)=O: -39.8 ± 0.8, 19.7 ± 0.8
- CC[C@]1(N)C[C@H](C=N)[C@H]1F → C#N.CC[C@]1(N)CC[C@H]1F: 10.1 ± 0.7, 106.9 ± 2.1
- C=CC(O)(ON=C)C1CCC1 → C#N.C=CC(O)(O)C1CCC1: -26.2 ± 0.8, 56.0 ± 0.8
- CCC#CN(C=N)CCl → C#N.CCC=C=NCCl: 3.0 ± 0.7, 42.6 ± 0.6
- CCCO/N=C\C=O → C#N.CCCOC=O: -37.4 ± 0.6, 50.5 ± 0.6
- CC(F)(C=N)OCF → C#N.CC(F)OCF: 7.4 ± 0.6, 103.8 ± 2.1
- C[C@]12C[C@H]1[C@H]2C=N → C#N.CC1C=CC1: -4.3 ± 0.5, 49.8 ± 0.5